Calculated start, saddle point and product (gas phase, electronic energies; ±2 kJ/mol)

O[C@H]1S[C@@]12CSCS2 → O=CC1(S)CSCS1

14
reactant, positions in Å
O 0.65 -2.45 0.43
C -0.08 -1.46 1.06
S 0.74 -0.45 2.34
C 0.08 -0.03 0.70
C 1.00 0.37 -0.43
S -0.06 0.52 -1.88
C -1.30 1.52 -1.03
S -1.37 1.03 0.72
H 1.58 -2.31 0.62
H -1.07 -1.80 1.30
H 1.74 -0.41 -0.64
H 1.51 1.31 -0.21
H -1.05 2.58 -1.09
H -2.26 1.33 -1.50

14
transition state, 124 kJ/mol above the reactant
O 0.57 -2.49 0.71
C -0.25 -1.53 0.60
S 1.14 -0.28 2.29
C 0.21 -0.12 0.74
C 1.03 0.33 -0.47
S -0.13 0.49 -1.85
C -1.29 1.48 -0.89
S -1.22 0.98 0.87
H 1.35 -2.03 1.22
H -1.28 -1.79 0.38
H 1.78 -0.42 -0.73
H 1.52 1.27 -0.23
H -1.04 2.54 -0.96
H -2.29 1.31 -1.29

14
product, -23 kJ/mol relative to the reactant
O 0.03 -2.61 1.19
C -0.18 -1.69 0.43
S 1.38 -0.11 2.07
C 0.30 -0.26 0.63
C 0.99 0.25 -0.64
S -0.24 0.54 -1.92
C -1.31 1.48 -0.81
S -1.23 0.73 0.85
H 1.25 -1.40 2.41
H -0.77 -1.83 -0.49
H 1.70 -0.48 -1.01
H 1.53 1.17 -0.41
H -1.00 2.52 -0.75
H -2.33 1.42 -1.18

Bond lengths, start to saddle to product (Å; atoms in order): O1-H9 0.96, 1.04, 2.11; C2-S3 1.82, 2.51, 2.76; S3-H9 2.67, 2.06, 1.34